Partners for C=C(C)C#N: lowest calculated barriers found (electronic energies, gas phase; relative to separate molecules; from a machine-learned potential, ±0.7 kcal/mol)

barrier and reaction energy in kcal/mol
dimethylborane → CB(C)C(C)(C)C#N   6.1   -33.0
cyclopentadiene → C[C@@]1(C#N)C[C@@H]2C=C[C@H]1C2   17.1   -27.0
furan → C[C@@]1(C#N)C[C@@H]2C=C[C@H]1O2   21.2   -12.1
1,3-butadiene → CC1(C#N)CC=CCC1   21.3   -43.5
N,N-dimethylvinylamine → CC1=C=NC(N(C)C)CC1   29.5   16.4
methyl vinyl ether → C=C(C#N)CCCOC   32.7   -19.4